[R]CC(=O)SC with silane: computed barriers against R (gas phase, electronic energies; reactants and products apart; lowest routes found; machine-learned potential, ±3 kJ/mol)

R = carboxy: CSC(=O)CC(=O)O.[SiH4] → CS[SiH3].O=CCC(=O)O

| R | barrier (kJ/mol) | reaction energy (kJ/mol) |
|---|---|---|
| fluoro | 178 | -32 |
| methyl | 183 | -34 |
| bromo | 184 | -37 |
| propargyl | 184 | -34 |
| cyclobutyl | 185 | -32 |
| mercapto | 186 | -36 |
| isopropenyl | 186 | -32 |
| 2-hydroxyethyl | 192 | -34 |
| formyl | 193 | -29 |
| fluoromethyl | 194 | -33 |
| methoxycarbonyl | 196 | -37 |
| 2-furyl | 196 | -32 |
| carboxy | 199 | -34 |
| methylsulfonyl | 214 | -33 |